Isomers, calculated energies in kcal/mol (electronic energies, gas phase; best shapes found; machine-learned potential, ±0.5 kcal/mol)

| isomer | energy |
|---|---|
| CN=C=C(O)NC | 0.0 |
| CNC=C=[N+](C)[O-] | 41.5 |
| C/N=C\[C]N(C)O | 42.3 |
| CNC#CN(C)O | 45.5 |

---

| isomer | energy |
|---|---|
| CC1BSCO1 | 0.0 |
| COC(C)B=S | 2.7 |
| C=CBSCO | 10.4 |
| CC1[BH2-][S+]=CO1 | 16.2 |
| BSCOC=C | 28.1 |
| C=[S+][BH-]1OC1C | 33.7 |

---

| isomer | energy |
|---|---|
| CC/C([O-])=N/[NH2+]C | 0.0 |
| CC/C(=N/N)OC | 6.1 |
| CCC(N=N)OC | 16.0 |
| C/C=C(/NN)OC | 19.6 |

---

| isomer | energy |
|---|---|
| C[C@@H]1C(=O)O[C@]1(C)/C=C\F | 0.0 |
| C[C@@]1(O)C[C@H](F)[C@@H]2C(=O)[C@@H]21 | 20.9 |
| C[C@@](O)(/C=C\F)[C@@H]1CC1=O | 38.9 |

---

| isomer | energy |
|---|---|
| C[C@@H]1S[C@@]1(S)CO | 0.0 |
| CC(S)C(=S)CO | 0.2 |
| CC(S)/C(S)=C\O | 0.5 |
| C/C(S)=C(\S)CO | 1.2 |

---

| isomer | energy |
|---|---|
| CC[C@@H]1CC(=[NH2+])[C@@H]2[BH2-][C@H]12 | 0.0 |
| CC[C@@H]1C[C@@H](N)[C@@H]2B[C@H]12 | 20.3 |
| CC[C@H](C)[C@H]1[BH2-][C@H]1C#[NH+] | 24.2 |